Ring opening, calculated barrier and reaction energy (gas phase, no zero-point energy; machine-learned potential)

(barrier, reaction energy; kcal/mol)
C[C@@H]1N=C=C2N=CC[C@@H]21>>C/C=N\[C]C1=CCC=N1  19.7 ± 2.1  -19.9 ± 2.1
COC1=CC1/C=N/Br>>CO[C]/C=C/C=N/Br  28.4 ± 0.6  8.5 ± 0.6
CNC1(C)CO1>>C/[NH+]=C(/C)C[O-]  31.3 ± 0.4  29.9 ± 0.4
CC(=S)C1CN1>>C=[NH+]/C=C(/C)[S-]  36.0 ± 0.4  -0.1 ± 0.4